[3,3] sigmatropic shift: 10 computed examples (gas phase, no zero-point energy; closed-shell steps only)

reaction energy, barrier in kcal/mol
C=C=C(C)CN=C | C=NCCC#CC | -1.9 ± 0.5 | 31.3 ± 0.5
N=C/C(=C/[SiH3])C(=O)OC=O | N=CC(=C=O)C([SiH3])OC=O | 10.8 ± 0.7 | 36.5 ± 0.7
C=CCNN=C(C)C | C=CCC(C)(C)N=N | 2.1 ± 0.6 | 36.6 ± 0.6
C[C@]1([C@H](O)/C=C/O)[SiH2]C1=O | CC1=C(OC(O)/C=C/O)[SiH2]1 | 0.7 ± 0.7 | 36.6 ± 0.8
CC(=C=CO)C(C)ON=N | C/C=C(C)/C(=C\O)NN=O | -16.6 ± 0.7 | 37.5 ± 0.7
CC(=C=CO)C(C)ON=N | C/C=C(C)\C(=C\O)NN=O | -19.3 ± 0.7 | 38.2 ± 0.8
C=C1CC(N=O)O1 | C=C1CON=CO1 | -27.1 ± 0.5 | 43.1 ± 2.1
C=NCC(=O)C(=C)OC=O | C=NCCC(=C=O)OC=O | 9.7 ± 0.7 | 45.3 ± 0.7
C=C[C@]1(F)ON=CC[C@H]1NO | O=N[C@@H]1CC=C(F)[C@H](NO)C1 | 7.9 ± 0.8 | 49.2 ± 0.8
C=C[C@](Cl)(N=C=O)[C@@H](C)C#N | C=C/C(Cl)=N/C(=O)N=C=CC | 30.4 ± 0.8 | 49.5 ± 0.8